Isomers by computed energy, kcal/mol (electronic energies, gas phase; best shapes found; ±0.8 kcal/mol)

N/C=C\SC1CCOC(=O)C1  0.0
C=CC(CC(=O)O)S/C=C\N  6.0
C=CC(CC(=O)O)SCC=N  6.9
NC(C=S)C/C=C\CC(=O)O  10.8
N/C=C\SC1=CCC(O)(O)C1  11.3

CCC[C@@H]1[C@H](N)OC[C@@]1(C)S  0.0
CCC[C@H](C=N)[C@](C)(S)CO  8.8
CCC[C@@H](C(C)=S)[C@H](N)OC  14.6

C[C@@H]1CCC[C@@H](P(C)(C)=O)C1  0.0
CC1CCCC(=P(C)(C)O)C1  39.9
CC12CCCC(C1)[PH](C)(C)O2  43.6
C=CCC(C)CC=P(C)(C)O  60.0
CC1CCCC2C1P2(C)(C)O  66.1

C/C=C/N=C/C(C)=O  0.0
[C-]#[N+]C(CC)C(C)=O  3.6
C/C=C\N=C/C(C)=O  8.6
CC(=O)[C@@H]1N=C[C@H]1C  9.7
C=C/C=N\C=C(/C)O  11.4
C=C(O)[C@@H]1N=C[C@H]1C  20.4

C=CC(SCC=O)c1ccc(N)cc1  0.0
Nc1ccc(/C=C/CC(O)C=S)cc1  0.7
Nc1ccc(/C=C\CC(O)C=S)cc1  2.5
C=CC(S/C=C/O)c1ccc(N)cc1  6.5
C=CC(S/C=C/O)C1=CCC(=N)C=C1  34.1

O=C=C1CCC(=O)CS1  0.0
C=C1CCC(=S)C(=O)O1  3.1
O=C=C1CC=C(O)CS1  10.0